Loss of propene, calculated (gas phase, no zero-point energy; products apart; closed-shell steps only; machine-learned potential)

reaction energy, barrier in kcal/mol
CNNC#CCC(C)C>>C=C=CNNC.C=CC  22.9 ± 0.7  61.8 ± 0.7
CCCOCCO>>C=CC.OCCO  16.4 ± 0.3  74.9 ± 0.3
C=C(C)C(C)(OC)C(C)C>>C=C(OC)C(C)C.C=CC  20.2 ± 0.4  104.7 ± 0.4
CCCONCC=N>>C=CC.N=CCNO  15.8 ± 0.6  66.8 ± 0.6
CCC(=C=CF)C(C)C>>C=CC.CCC#CCF  24.8 ± 0.6  58.6 ± 0.6
C=CC[C@](CS)(OC)[C@@H](C)Br>>C=CC.CO/C(CS)=C(\C)Br  22.5 ± 0.8  66.8 ± 0.8
CCCO/N=N\CC(C)C>>C=CC.CCCO/N=N\C  25.9 ± 0.7  83.9 ± 2.1
C=CC[C@H](C)C[C@@H](N)O>>C/C=C/C(N)O.C=CC  22.5 ± 0.6  60.2 ± 0.7
CPC(C)CCl>>C=CC.CPCl  8.3 ± 0.4  67.7 ± 0.4
C=CC[C@H](C)C[C@@H](N)O>>C/C=C\C(N)O.C=CC  24.3 ± 0.6  62.3 ± 0.7
CC(CN)[SiH2]N>>C=CC.N[SiH2]N  -2.3 ± 0.4  42.7 ± 0.4
CSC(=C=C1CCO1)C(C)C>>C=CC.CSC#CC1CCO1  32.9 ± 0.8  63.3 ± 0.8